Loss of hydrogen sulfide: 10 computed examples (electronic energies, gas phase; products apart; closed-shell steps only)

(reaction energy, barrier; kJ/mol)
CCC(CC)=NC(C)S → C/C=N/C(=C/C)CC.S: +78 ± 3, 189 ± 3
C[C@H]1N[C@@]1(S)C=O → CC1N=C1C=O.S: +132 ± 2, 289 ± 2
CC1=C=NC(CN)=C(S)N1 → CC1=C=NC(CN)=C=N1.S: +104 ± 3, 253 ± 3
CC(O)CNCCS → C=CNCC(C)O.S: +71 ± 2, 340 ± 3
C[C@H](O)[C@@H]1NC[C@H](S)[C@]1(C)Br → C[C@H](O)[C@@H]1NC=C[C@]1(C)Br.S: +64 ± 3, 324 ± 9
C[C@H](S)/C(=C\[C@@H](N)O)CO → C/C=C(\C=C(\N)O)CO.S: +49 ± 3, 267 ± 3
CN1CCC(N)(S)N1 → CN1CCC(N)=N1.S: +4 ± 2, 112 ± 2
CCC(S)CC(C)(C)C → C/C=C\CC(C)(C)C.S: +76 ± 3, 284 ± 3
CC(C)(C)CCS → C=CC(C)(C)C.S: +85 ± 2, 291 ± 2
C[C@H](F)[C@@](C)(N)S → C=C(N)C(C)F.S: +81 ± 2, 206 ± 2